[R]C=COCC=C: calculated barriers for 5 substituents R (gas phase, no zero-point energy; closed-shell steps only; lowest routes found)

R = 2-furyl: C=CCO/C=C/c1ccco1 → C1=COCC(c2ccco2)C1

| R | barrier (eV) | reaction energy (eV) |
|---|---|---|
| isopropyl | 3.00 ± 0.02 | -0.98 ± 0.02 |
| 2-furyl | 2.84 ± 0.02 | -0.89 ± 0.02 |
| cyclopropyl | 2.91 ± 0.02 | -1.05 ± 0.02 |
| difluoromethyl | 3.02 ± 0.03 | -1.05 ± 0.03 |
| H | 3.04 ± 0.01 | -0.99 ± 0.01 |